Calculated reactions, lowest barriers found (gas phase, electronic energies; products apart, ions in contact; closed-shell steps only; machine-learned potential)

reactant: NC[C@@H]1N[C@@]1(Cl)N=O
product: NCC1NC(Cl)=NO1
reaction energy: -36.6 ± 0.6 kcal/mol
barrier: 32.3 ± 0.6 kcal/mol

reactant: NC[C@@H]1N[C@@]1(Cl)N=O
product: NC/C=N\C(Cl)=N/O
reaction energy: -24.6 ± 0.6 kcal/mol
barrier: 38.1 ± 0.6 kcal/mol

reactant: NC[C@@H]1N[C@@]1(Cl)N=O
product: Cl.NCC1N=C1N=O
reaction energy: +31.7 ± 0.6 kcal/mol
barrier: 58.4 ± 0.6 kcal/mol

* * *

reactant: O=S([O-])OO
product: O=S(=O)=O.[OH-]
reaction energy: +5.2 ± 2.0 kcal/mol
barrier: 9.4 ± 0.4 kcal/mol

reactant: O=S([O-])OO
product: O=S(O)O[O-]
reaction energy: +31.9 ± 0.4 kcal/mol
barrier: 49.0 ± 0.3 kcal/mol

reactant: O=S([O-])OO
product: [O-]S1(O)OO1
reaction energy: +31.9 ± 0.4 kcal/mol
barrier: 49.0 ± 0.4 kcal/mol

* * *

reactant: CC([SiH3])(P)[SiH]1CC1
product: C1C[SiH2]1.CC(=[SiH2])P
reaction energy: +50.1 ± 0.5 kcal/mol
barrier: 59.7 ± 0.5 kcal/mol

reactant: CC([SiH3])(P)[SiH]1CC1
product: C1C[SiH2]1.CC([SiH3])=P
reaction energy: +31.5 ± 0.5 kcal/mol
barrier: 62.2 ± 0.5 kcal/mol

reactant: CC([SiH3])(P)[SiH]1CC1
product: CC(P)=[Si]1CC1.[SiH4]
reaction energy: +58.0 ± 0.5 kcal/mol
barrier: 66.3 ± 0.6 kcal/mol

reactant: CC([SiH3])(P)[SiH]1CC1
product: CC(=P)[SiH]1CC1.[SiH4]
reaction energy: +29.4 ± 0.5 kcal/mol
barrier: 66.8 ± 0.5 kcal/mol

reactant: CC([SiH3])(P)[SiH]1CC1
product: C/C=[SiH]/C(C)([SiH3])P
reaction energy: +10.5 ± 0.5 kcal/mol
barrier: 68.1 ± 0.5 kcal/mol

reactant: CC([SiH3])(P)[SiH]1CC1
product: C.[SiH3]C(=P)[SiH]1CC1
reaction energy: +15.4 ± 0.5 kcal/mol
barrier: 78.5 ± 2.1 kcal/mol

reactant: CC([SiH3])(P)[SiH]1CC1
product: CC([SiH2]P)[SiH]1CC1
reaction energy: -10.8 ± 0.5 kcal/mol
barrier: 81.0 ± 0.6 kcal/mol